Reactions found by calculation (gas phase, no zero-point energy; reactants and products apart; closed-shell steps only)

reactant: ClCC1[CH:1]=[N:2]1.O[CH2:3]/N=[CH:4]\Br
product: O/[CH:3]=N/[C@@H:4](Br)[N:2]1[C@H](CCl)[CH2:1]1
bonds: broken C3-H5; formed C1-H5, N2-C4
barrier: 26.9 ± 0.7 kcal/mol
reaction energy: -40.1 ± 0.7 kcal/mol

reactant: ClC[CH:1]1N=[CH:2]1.OC/[N:3]=[CH:4]\Br
product: OC[N:3]([CH:2]1N=[C:1]1CCl)[CH2:4]Br
bonds: broken C1-H5; formed C2-N3, H5-C4
barrier: 33.9 ± 0.7 kcal/mol
reaction energy: -23.1 ± 0.7 kcal/mol

reactant: CC[C:1](C(C)=N)([Cl:2])[CH2:3]SC
product: CC/[C:1](C(C)=N)=[CH:3]/SC.[ClH:2]
bonds: broken C1-Cl2, C3-H4; formed Cl2-H4
barrier: 55.2 ± 0.7 kcal/mol
reaction energy: 15.9 ± 0.7 kcal/mol

reactant: CCC(Cl)(CSC)C([CH3:1])=[NH:2]
product: CCC(Cl)(CSC)C(=[CH2:1])[NH2:2]
bonds: broken C1-H3; formed N2-H3
barrier: 73.0 ± 0.7 kcal/mol
reaction energy: 5.4 ± 0.7 kcal/mol

reactant: CCC(Cl)(CSC)[C:1]([CH3:2])=[NH:3]
product: CCC(Cl)(CSC)[C:1]#[N:3].[CH4:2]
bonds: broken C1-C2, N3-H4; formed C2-H4
barrier: 94.1 ± 2.1 kcal/mol
reaction energy: 9.3 ± 0.7 kcal/mol

reactant: N#CC/[CH:4]=C/[O:3][N:2](CCl)[CH3:1]
product: ClC[N:2]=[CH2:1].N#CC[CH2:4]C=[O:3]
bonds: broken C1-H5, N2-O3; formed C4-H5
barrier: 30.2 ± 0.7 kcal/mol
reaction energy: -25.8 ± 0.7 kcal/mol

reactant: C[N:1]([CH2:2]Cl)[O:3]/C=[CH:4]/CC#N
product: C/[N:1]=[CH:2]\Cl.N#CC[CH2:4]C=[O:3]
bonds: broken N1-O3, C2-H5; formed C4-H5
barrier: 30.7 ± 0.7 kcal/mol
reaction energy: -29.7 ± 0.7 kcal/mol

reactant: C[N:1](CCl)[O:2]/[CH:3]=C/CC#N
product: C[NH:1]CCl.N#CCC=[C:3]=[O:2]
bonds: broken N1-O2, C3-H4; formed N1-H4
barrier: 72.5 ± 0.7 kcal/mol
reaction energy: -21.8 ± 0.7 kcal/mol

reactant: O=C(Br)[C:1]1(F)[CH2:2][CH2:3][O:4]1
product: O=C(Br)[C:1](F)=[O:4].[CH2:2]=[CH2:3]
bonds: broken C1-C2, C3-O4
barrier: 55.8 ± 0.6 kcal/mol
reaction energy: 7.1 ± 0.6 kcal/mol

reactant: F[C:3]1([C:2](Br)=[O:1])CC[O:4]1
product: F[C@@:3]12CC[O:4][C@:2]1(Br)[O:1]2
bonds: broken C3-O4; formed O1-C3, C2-O4
barrier: 57.5 ± 0.6 kcal/mol
reaction energy: 12.3 ± 0.6 kcal/mol

reactant: O=C(Br)[C:1]1([F:2])OC[CH2:3]1
product: O=C(Br)[C:1]1=[CH:3]CO1.[FH:2]
bonds: broken C1-F2, C3-H4; formed F2-H4
barrier: 62.8 ± 0.6 kcal/mol
reaction energy: 22.6 ± 0.6 kcal/mol

reactant: O=C(Br)[C:1]1(F)[CH2:2][CH2:3][O:4]1
product: O=C(Br)[C:1](F)=[CH2:2].[CH2:3]=[O:4]
bonds: broken C1-O4, C2-C3
barrier: 63.2 ± 2.1 kcal/mol
reaction energy: 18.3 ± 0.6 kcal/mol

reactant: F[C:3]1([C:2](Br)=[O:1])C[CH2:4][O:5]1
product: F[C@@:3]1(C[CH:4]=[O:5])[O:1][C@H:2]1Br
bonds: broken C3-O5, C4-H6; formed O1-C3, C2-H6
barrier: 72.1 ± 0.6 kcal/mol
reaction energy: 13.8 ± 0.6 kcal/mol

reactant: O=C(Br)[C:1]1(F)[CH2:2]C[O:3]1
product: O=C(Br)/[C:1](F)=[CH:2]\C[OH:3]
bonds: broken C1-O3, C2-H4; formed O3-H4
barrier: 94.9 ± 0.6 kcal/mol
reaction energy: 0.1 ± 0.6 kcal/mol

reactant: C=C1S[C@:1]2(C)NN[S:2][O:3][C@@H:4]12
product: C=C(S/[C:1](C)=[NH+]\N[S-:2])[CH:4]=[O:3]
bonds: broken C1-C4, S2-O3
barrier: 38.0 ± 2.1 kcal/mol
reaction energy: 4.6 ± 0.7 kcal/mol

reactant: C[C@:2]12SC(=[CH2:1])[C@@H:4]1OSN[NH:3]2
product: C/[C:2]1=[N:3]\NSO/[CH:4]=C(/[CH3:1])S1
bonds: broken C2-C4, N3-H5; formed C1-H5
barrier: 109.5 ± 0.8 kcal/mol
reaction energy: -3.3 ± 0.7 kcal/mol

reactant: NOC(O)C1=N[CH2:1][CH2:2]1
product: NOC(O)C(N=[CH2:1])=[CH2:2]
bonds: broken C1-C2
barrier: 37.9 ± 0.6 kcal/mol
reaction energy: 0.3 ± 0.6 kcal/mol

reactant: N[O:1][CH:2](C1=NCC1)[OH:3]
product: C1CC([CH:2]=[O:3])=N1.N[OH:1]
bonds: broken O1-C2, O3-H4; formed O1-H4
barrier: 50.8 ± 0.6 kcal/mol
reaction energy: 15.6 ± 0.6 kcal/mol